Easiest reactions found, calculated (gas phase, electronic energies; reactants and products apart; closed-shell steps only)

From CC(S)C(=N)S.FC1=COCN1
* C[C@@H](S)[C@@](N)(S)[C@H]1OCN=C1F, Ea = 0.88 ± 0.04 eV, energy change -1.48 ± 0.04 eV
* C[C@@H](S)C(=S)N[C@H]1OCN[C@@H]1F, Ea = 0.94 ± 0.04 eV, energy change -1.95 ± 0.04 eV
* C[C@@H](S)[C@](N)(S)[C@H]1OCN=C1F, Ea = 0.95 ± 0.04 eV, energy change -1.41 ± 0.04 eV
* C[C@@H](S[C@@]1(F)COCN1)C(=N)S, Ea = 1.24 ± 0.04 eV, energy change -1.32 ± 0.04 eV
From CN1C=C(O)O1.NC1=C(Cl)CO1
* CN1OC(=O)[C@@H]1[C@@]1(N)OC[C@@H]1Cl, Ea = 0.24 ± 0.04 eV, energy change -2.82 ± 0.04 eV
* CN1C[C@@](O)([C@]2(Cl)COC2=N)O1, Ea = 1.18 ± 0.04 eV, energy change -2.21 ± 0.04 eV
From C=NOB1C/C1=C\C
* C/C=C(/C=N)CB=O, Ea = 2.16 ± 0.03 eV, energy change -3.59 ± 0.02 eV
* CC1CNOB2C=C21, Ea = 3.12 ± 0.02 eV, energy change 0.31 ± 0.02 eV
From CC1(C#N)COCC1=O
* C[C@@]1(C#N)CO[C@H]1C=O, Ea = 3.08 ± 0.03 eV, energy change 0.95 ± 0.03 eV
* C=C(C#N)COCC=O, Ea = 3.24 ± 0.03 eV, energy change 1.01 ± 0.03 eV
* C/C(C#N)=C/OCC=O, Ea = 3.29 ± 0.03 eV, energy change 0.77 ± 0.03 eV
* CC1(C#N)COC=C1O, Ea = 3.44 ± 0.09 eV, energy change 0.47 ± 0.03 eV
* CC(=O)C(C)(C#N)C=O, Ea = 3.61 ± 0.09 eV, energy change -0.11 ± 0.03 eV
* CC(=C=N)COC=C=O, Ea = 3.69 ± 0.03 eV, energy change 2.38 ± 0.03 eV
From CC1=C(N=O)CCCC1(C)[SiH3]
* CC1=C(C)/C(=N\O[SiH3])CCC1, Ea = 1.61 ± 0.03 eV, energy change -1.51 ± 0.03 eV
* C[C@@]1([SiH3])CCCC2=[N+]([O-])[C@@]21C, Ea = 1.90 ± 0.03 eV, energy change 1.57 ± 0.03 eV
* C[C@@]12CCC/C(=N\O)[C@]1(C)[SiH2]2, Ea = 2.74 ± 0.04 eV, energy change -0.04 ± 0.04 eV
From CCCPC#CCSC
* C=C=CPCCC.C=S, Ea = 2.05 ± 0.03 eV, energy change 1.31 ± 0.03 eV
* CCCP1=CC=1CSC, Ea = 2.48 ± 0.09 eV, energy change 0.16 ± 0.03 eV
* C=C=C=PCCC.CS, Ea = 2.49 ± 0.03 eV, energy change 1.18 ± 0.03 eV
* CCCP=C=CCSC, Ea = 2.78 ± 0.03 eV, energy change -0.06 ± 0.03 eV
* CSCC1C#[PH]CCC1, Ea = 3.32 ± 0.03 eV, energy change 1.39 ± 0.03 eV